Computed activation energies (gas phase, no zero-point energy; closed-shell steps only; from a machine-learned potential, ±0.7 kcal/mol)

reaction, barrier (kcal/mol)
CNCS/C(N)=N/C1=CC1>>C=NC.NC(=S)NC1=CC1,18.5
CNCS/C(N)=N/C1=CC1>>C=C[C]/N=C(/N)SCNC,32.9
CNCS/C(N)=N/C1=CC1>>CNCSC(=N)N=C1CC1,33.4
CNCS/C(N)=N/C1=CC1>>C=[NH+]C.N/C([S-])=N\C1=CC1,35.6
CNCS/C(N)=N/C1=CC1>>CC=C=NC(=N)SCNC,36.2
CNCS/C(N)=N/C1=CC1>>CNCSC(N)N=C1C=C1,75.2
O=C(F)[C@]1(Br)OCNS[C@H]1F>>C=NS[C@@H](F)[C@](O)(Br)C(=O)F,38.2
CC(=N)[C@]1(C)ONO[C@H]1CO>>CC(=N)/C(C)=C/CO.O=[NH+][O-],41.5